Calculated reactions (gas phase, no zero-point energy; reactants and products apart; closed-shell steps only)

reactant: CC[CH2:1]S(=O)(Cl)=[O:2].[CH2:3]=[PH:4]
product: CC[CH:1]=S(=O)(Cl)[O:2][PH:4][CH3:3]
bonds: broken C1–H5; formed O2–P4, H5–C3
barrier: 37.6 ± 0.6 kcal/mol
reaction energy: 11.1 ± 0.6 kcal/mol

reactant: CC[CH2:1]S(=O)(Cl)=[O:2].[CH2:3]=[PH:4]
product: CC[CH:1]=S(=O)(Cl)[O:2][CH2:3][PH2:4]
bonds: broken C1–H5; formed O2–C3, H5–P4
barrier: 53.7 ± 0.7 kcal/mol
reaction energy: 31.7 ± 0.7 kcal/mol

reactant: C=[PH:3].CCC[S:1](=O)(Cl)=[O:2]
product: C=[P:3][O:2][SH:1](=O)(Cl)CCC
bonds: broken P3–H4; formed S1–H4, O2–P3
barrier: 55.5 ± 0.6 kcal/mol
reaction energy: 22.1 ± 0.7 kcal/mol

reactant: CC[CH2:1]S(=O)(=O)Cl.[CH2:2]=[PH:3]
product: CC[CH:1](S(=O)(=O)Cl)[PH:3][CH3:2]
bonds: broken C1–H4; formed C1–P3, H4–C2
barrier: 64.1 ± 0.6 kcal/mol
reaction energy: -29.4 ± 0.6 kcal/mol

reactant: O=S(=O)(Cl)CC[CH3:1].[CH2:2]=[PH:3]
product: O=S(=O)(Cl)CC[CH2:1][PH:3][CH3:2]
bonds: broken C1–H4; formed C1–P3, H4–C2
barrier: 72.1 ± 0.6 kcal/mol
reaction energy: -27.3 ± 0.6 kcal/mol

reactant: O=S(=O)(Cl)C[c:1]1cc[cH:2]o1.[CH2:3]=[PH:4]
product: O=S(=O)(Cl)C[C@@:1]12C=C[C@@H:2](O1)[PH:4][CH2:3]2
bonds: formed C1–C3, C2–P4
barrier: 8.8 ± 0.8 kcal/mol
reaction energy: -19.8 ± 0.8 kcal/mol

reactant: O=S(=O)(Cl)[CH2:1]c1occ[cH:2]1.[CH2:3]=[PH:4]
product: O=S(=O)(Cl)/[CH:1]=C1\OC=C[CH:2]1[PH:4][CH3:3]
bonds: broken C1–H5; formed C2–P4, H5–C3
barrier: 26.8 ± 0.8 kcal/mol
reaction energy: -13.8 ± 0.8 kcal/mol

reactant: O=S(Cl)([CH2:1]c1ccco1)=[O:2].[CH2:3]=[PH:4]
product: O=S(Cl)(=[CH:1]c1ccco1)[O:2][PH:4][CH3:3]
bonds: broken C1–H5; formed O2–P4, H5–C3
barrier: 34.4 ± 0.8 kcal/mol
reaction energy: 6.8 ± 0.8 kcal/mol

reactant: C=[PH:3].O=S(=O)(Cl)C[c:1]1cc[cH:2]o1
product: C=[P:3][C:1]1(CS(=O)(=O)Cl)C=C[CH2:2]O1
bonds: broken P3–H4; formed C1–P3, C2–H4
barrier: 37.2 ± 0.8 kcal/mol
reaction energy: -4.2 ± 0.8 kcal/mol

reactant: O=S(Cl)([CH2:1]c1ccco1)=[O:2].[CH2:3]=[PH:4]
product: O=S(Cl)(=[CH:1]c1ccco1)[O:2][CH2:3][PH2:4]
bonds: broken C1–H5; formed O2–C3, H5–P4
barrier: 56.2 ± 0.9 kcal/mol
reaction energy: 28.2 ± 0.8 kcal/mol

reactant: O=[S:1](=O)(CC(F)F)[Cl:2].[PH3:3]
product: O=[S:1](=O)(CC(F)F)[PH2:3].[ClH:2]
bonds: broken S1–Cl2, P3–H4; formed S1–P3, Cl2–H4
barrier: 64.0 ± 2.1 kcal/mol
reaction energy: -6.2 ± 0.6 kcal/mol

reactant: O=[S:1](CC(F)F)(=[O:2])[Cl:3].[PH3:4]
product: O=[S:1](CC(F)F)([OH:2])=[PH2:4][Cl:3]
bonds: broken S1–Cl3, P4–H5; formed S1–P4, O2–H5, Cl3–P4
barrier: 69.6 ± 0.6 kcal/mol
reaction energy: 24.0 ± 0.6 kcal/mol

reactant: O=[S:1](Cl)(CC(F)F)=[O:2].[PH3:3]
product: O=[SH:1](Cl)(CC(F)F)[O:2][PH2:3]
bonds: broken P3–H4; formed S1–H4, O2–P3
barrier: 73.4 ± 0.6 kcal/mol
reaction energy: 39.7 ± 0.6 kcal/mol

reactant: NCC[S:1](=O)(Cl)=[O:2].[PH3:3]
product: NCC[S:1](=O)(Cl)([OH:2])[PH2:3]
bonds: broken P3–H4; formed S1–P3, O2–H4
barrier: 64.3 ± 0.6 kcal/mol
reaction energy: 40.4 ± 0.6 kcal/mol

reactant: NCC[S:1](=O)(=O)[Cl:2].[PH3:3]
product: NCC[S:1](=O)(=O)[PH2:3].[ClH:2]
bonds: broken S1–Cl2, P3–H4; formed S1–P3, Cl2–H4
barrier: 65.8 ± 2.1 kcal/mol
reaction energy: -2.4 ± 0.6 kcal/mol

reactant: NCC[S:1](=O)(=[O:2])[Cl:3].[PH3:4]
product: NCC[S:1](=O)([OH:2])=[PH2:4][Cl:3]
bonds: broken S1–Cl3, P4–H5; formed S1–P4, O2–H5, Cl3–P4
barrier: 69.4 ± 0.6 kcal/mol
reaction energy: 25.7 ± 0.6 kcal/mol

reactant: NCC[S:1](=O)(Cl)=[O:2].[PH3:3]
product: NCC[SH:1](=O)(Cl)[O:2][PH2:3]
bonds: broken P3–H4; formed S1–H4, O2–P3
barrier: 75.5 ± 0.6 kcal/mol
reaction energy: 31.2 ± 0.6 kcal/mol

reactant: O=[S:1](Cl)(CC(F)(F)F)=[O:2].[PH3:3]
product: O=[S:1](Cl)(CC(F)(F)F)([OH:2])[PH2:3]
bonds: broken P3–H4; formed S1–P3, O2–H4
barrier: 65.2 ± 0.7 kcal/mol
reaction energy: 41.4 ± 0.8 kcal/mol

reactant: O=[S:1](Cl)(CC(F)(F)F)=[O:2].[PH3:3]
product: O=[SH:1](Cl)(CC(F)(F)F)[O:2][PH2:3]
bonds: broken P3–H4; formed S1–H4, O2–P3
barrier: 73.9 ± 0.7 kcal/mol
reaction energy: 37.5 ± 0.7 kcal/mol

reactant: CSC[S:1](=O)(=O)[Cl:2].[PH3:3]
product: CSC[S:1](=O)(=O)[PH2:3].[ClH:2]
bonds: broken S1–Cl2, P3–H4; formed S1–P3, Cl2–H4
barrier: 59.8 ± 0.6 kcal/mol
reaction energy: -1.8 ± 0.6 kcal/mol

reactant: CSC[S:1](=O)(Cl)=[O:2].[PH3:3]
product: CSC[S:1](=O)(Cl)([OH:2])[PH2:3]
bonds: broken P3–H4; formed S1–P3, O2–H4
barrier: 62.1 ± 0.6 kcal/mol
reaction energy: 37.7 ± 0.6 kcal/mol

reactant: CSC[S:1](=O)(Cl)=[O:2].[PH3:3]
product: CSC[SH:1](=O)(Cl)[O:2][PH2:3]
bonds: broken P3–H4; formed S1–H4, O2–P3
barrier: 72.3 ± 0.6 kcal/mol
reaction energy: 36.5 ± 0.6 kcal/mol